Lowest calculated barriers found (electronic energies, gas phase; products apart, ions in contact)

Reactions of BrCOCC1OCO1
* C=O.O=CCOCBr, activation energy 39 ± 1 kcal/mol, ΔE 0 ± 1 kcal/mol
* C1OC[O+]2COC12.[Br-], activation energy 45 ± 1 kcal/mol, ΔE +38 ± 1 kcal/mol
* BrCC1OCO1.C=O, activation energy 73 ± 1 kcal/mol, ΔE +12 ± 1 kcal/mol

Reactions of C=C1OC(S)C(=O)N1C
* CC(=O)N(C)C(=O)C=S, activation energy 38 ± 1 kcal/mol, ΔE 0 ± 1 kcal/mol
* C=C1OC([S-])C(=O)[NH+]1C, activation energy 44 ± 1 kcal/mol, ΔE +43 ± 1 kcal/mol
* C=C(O)N(C)C(=O)C=S, activation energy 45 ± 1 kcal/mol, ΔE +20 ± 1 kcal/mol
* C=C([O-])N(C)C(=O)C=[SH+], activation energy 56 ± 2 kcal/mol, ΔE +47 ± 2 kcal/mol

Reactions of C=C(Cl)C(C)(C)N=S
* C=C(Cl)/C(C)=[N+](/C)[S-], activation energy 52 ± 2 kcal/mol, ΔE -6 ± 2 kcal/mol
* C#CCl.CC(C)=NS, activation energy 58 ± 2 kcal/mol, ΔE +25 ± 2 kcal/mol
* C=C(N=S)C(C)(C)Cl, activation energy 65 ± 2 kcal/mol, ΔE -2 ± 2 kcal/mol